Loss of hydrogen fluoride, calculated reaction energy (gas phase, electronic energies; products apart; closed-shell steps only)

reaction energy in kJ/mol
C=CC(=C=O)CCF | C=CC(=C=O)C=C.F | 48 ± 2
C=C(F)CC1(CCl)CC1 | C=C=CC1(CCl)CC1.F | 114 ± 3
CN1CC2(F)S[SiH2]C=C2CO1 | CN1C=C2S[SiH2]C=C2CO1.F | 25 ± 3
C#CSC(F)/C=C/C | C#CSC=C=CC.F | 102 ± 2
O/N=C/C(F)F | F.O=N/C=C/F | 133 ± 2
C[C@](O)(F)[C@H](O)ON | CC(=O)C(O)ON.F | 43 ± 2
CC1CCC(F)=C1Br | CC1CC=C=C1Br.F | 302 ± 2
O/N=C\CF | C=CN=O.F | 101 ± 1
CC1=C2C(=O)C(F)CN2C1 | CC1=C2C(=O)C=CN2C1.F | 10 ± 3
OC1(F)CNCN1 | F.OC1=CNCN1 | 106 ± 2
N[C@]1(C2=CC2)C[C@@H]1F | F.NC1(C2=CC2)C=C1 | 153 ± 2
CCN(C)F | C/C=N/C.F | -139 ± 2
CO[C@]1(S[C@H](F)S)CO1 | COC1(SC=S)CO1.F | 25 ± 3
CC/C=C(\F)C(N)O | CCC=C=C(N)O.F | 106 ± 2
CC[C@H](C)[C@@](N)(F)[C@@H](C)Cl | CC[C@H](C)C(=N)[C@@H](C)Cl.F | 60 ± 3
CC[C@](C)(OC)[C@@](C)(F)OC | C=C(OC)C(C)(CC)OC.F | 77 ± 3